Calculated relative energies of isomers, eV (gas phase, no zero-point energy; best shapes found; machine-learned potential, ±0.02 eV)

O=C(F)C1=CCCCC12CS2 < C=C1CCCC=C1OC(F)=S < O=C(F)SCC1=C=CCCC1
0.00, 0.91, 1.96

CC(O)(F)SCC=N < CC1(F)ONCCS1 < CC(=S)ONCCF < CC1(F)SCC[NH+]1[O-] < C=CNOC(C)(F)S < C=C(F)ONCCS < C=NOC(C)(F)[SH+][CH2-]
0.00, 1.38, 1.82, 2.07, 2.16, 2.43, 4.30

N#CC/C=C/CCl < C=CC(Cl)CC#N < N=C1CC=C1CCl < ClCC1=CC[C]N1 < ClC/C=C/C1C=N1
0.00, 0.04, 0.92, 1.50, 1.84

CC(C=O)O[SiH2]O < C[C@H]1O[SiH2]O[C@H]1O < CC(O[SiH3])C(=O)O < CC(O[SiH3])=C(O)O
0.00, 0.04, 1.07, 2.07

C=CC1=C(/C=P\C)C=NCC1 < C=C=C1CC=NC=C1CPC < C=C=C1CCN=C/C1=C\PC
0.00, 0.55, 0.67

N=C/C=C(\C=O)C1C=C1 < C1=CC(C2C=C2)=CON1 < C1=CC1C1=CCN2OC12
0.00, 1.72, 1.73